Loss of methylamine, calculated (gas phase, electronic energies; products apart; closed-shell steps only; from a machine-learned potential)

(barrier, reaction energy; kcal/mol)
- C/C=C(/CC)SNC → C=CC(=S)CC.CN: 48 ± 1, +10 ± 1
- CNC(C)O[SiH3] → C=CO[SiH3].CN: 73 ± 1, +25 ± 1
- C=C(COC)C(=N)NC → C=C(C#N)COC.CN: 64 ± 1, +16 ± 1
- C=CC(CN)(NC)OC → C=C/C(=N\C)OC.CN: 102 ± 1, +8 ± 1
- CNC(C)(N)B(C)N → CB(N)C(C)=N.CN: 52 ± 1, +14 ± 1
- CC/C(C#N)=C(/C)C(O)NC → CC/C(C#N)=C(/C)C=O.CN: 38 ± 1, +12 ± 1
- NCC(S)(CO)N1CC1 → CN.OCC(=S)N1CC1: 99 ± 1, +17 ± 1
- CNCCC(C)(C)SC → C=CC(C)(C)SC.CN: 70 ± 1, +16 ± 1
- C=CC(CN)(NC)OC → C=C/C(=C\N)OC.CN: 74 ± 1, +16 ± 1
- CC1=NCCN1CN → CC1=NCC=N1.CN: 69 ± 2, +16 ± 1
- CC/C(C#N)=C(/C)C(O)NC → C/C=C(C#N)\C(C)=C\O.CN: 68 ± 2, +20 ± 1